Partners for CC(=O)CC#N: lowest calculated barriers found (gas phase, electronic energies; relative to separate molecules; ±0.6 kcal/mol)

- methylborane → CBOC(C)CC#N (barrier 2.4 kcal/mol, reaction energy -56.6 kcal/mol)
- formic acid → CC(O)(CC#N)OC=O (barrier 9.3 kcal/mol, reaction energy -10.7 kcal/mol)
- formonitrile oxide → CC1(CC#N)OC=NO1 (barrier 13.8 kcal/mol, reaction energy -36.1 kcal/mol)
- hydroxyborane → CC(CC#N)OBO (barrier 14.8 kcal/mol, reaction energy -52.7 kcal/mol)
- ozone → CC(=O)CC1=NOOO1 (barrier 18.9 kcal/mol, reaction energy -18.9 kcal/mol)
- trimethylphosphine → C/C(=C/C#N)O[PH](C)(C)C (barrier 19.5 kcal/mol, reaction energy 6.0 kcal/mol)
- 1,3-butadiene → CC1(CC#N)CC=CCO1 (barrier 27.7 kcal/mol, reaction energy -23.7 kcal/mol)
- hydroxylamine → CC(O)(CC#N)NO (barrier 27.8 kcal/mol, reaction energy -16.8 kcal/mol)
- ammonia → CC(N)(O)CC#N (barrier 29.8 kcal/mol, reaction energy -11.4 kcal/mol)
- methyl vinyl ether → COC(C)N=C=CC(C)=O (barrier 30.4 kcal/mol, reaction energy -3.7 kcal/mol)
- 2-methoxybutadiene → COC1=CCC(CC(C)=O)=NC1 (barrier 32.0 kcal/mol, reaction energy -24.9 kcal/mol)
- silane → CC(CC#N)O[SiH3] (barrier 35.4 kcal/mol, reaction energy -39.9 kcal/mol)
- hydrogen cyanide → CC(=O)C=C=NC=N (barrier 40.5 kcal/mol, reaction energy 12.8 kcal/mol)
- dimethylamine → CC(=O)CC(=N)N(C)C (barrier 44.5 kcal/mol, reaction energy -15.7 kcal/mol)